Loss of isocyanic acid, calculated barrier (gas phase, no zero-point energy; closed-shell steps only; from a machine-learned potential)

barrier in kcal/mol
- CN1CC1ON=C=O → N=C=O.[CH]N(C)C=O: 33.9 ± 2.1
- N=C(O)N1CCS1 → C1CSN1.N=C=O: 40.8 ± 0.5
- C=C(CC)SC(N)=O → CCC(C)=S.N=C=O: 46.4 ± 0.6
- C=C(CC)SC(N)=O → C=C(S)CC.N=C=O: 50.8 ± 0.6
- C=C(/N=N/C)C(N)=O → C=C=NNC.N=C=O: 52.0 ± 0.6
- C=C(/N=N/C)C(N)=O → C=C/N=N/C.N=C=O: 85.2 ± 0.6